Computed reactions, easiest found (gas phase, electronic energies; relative to separate molecules; ±2 kcal/mol)

Start: C#CN=C=C=S.C=CN(C)O
* C/[N+](O)=C/CC=C=NC#C[S-], Ea = 5.6 kcal/mol   reaction energy -29.8 kcal/mol
* C=C=NC(=C=S)ON(C)C=C, Ea = 33.9 kcal/mol   reaction energy -42.8 kcal/mol